Retro-[4+2] cycloaddition: 6 computed examples (gas phase, no zero-point energy; products apart; machine-learned potential, ±0.6 kcal/mol)

(barrier, reaction energy; kcal/mol)
BrC1=CSNCC1>>C=C(Br)C=S.C=N  44.9  +33.3
CC1N=C(N)NCO1>>C/C=N/C(=N)N.C=O  38.3  +31.6
CC1=COCSN1C>>C/N=C(\C)C=O.C=S  37.3  +14.2
C[C@]12C=C[C@H](NC1)S2>>C=N.Cc1cccs1  31.0  -0.5
CC1=C=COC(ON)C1>>C=CON.CC#CC=O  36.4  +8.1
CP1C=C(N)NCC1>>C/P=C\C(=N)N.C=C  53.4  +40.2